Calculated start, saddle point and product (gas phase, no zero-point energy; machine-learned potential, ±0.6 kcal/mol)

CC(=O)/C=C(\O)CCCl → C/C(O)=C/C(=O)CCCl ([1,5] hydrogen shift)

18
reactant, positions in Å
C -0.211 -0.373 -0.670
C 0.641 0.205 0.219
O 1.206 -0.471 1.211
C 1.021 1.650 0.190
C -0.539 -1.779 -0.568
C -1.502 -2.361 -1.563
O -0.058 -2.493 0.321
C 0.582 2.341 1.471
Cl 1.059 4.059 1.442
H -0.640 0.227 -1.457
H 0.872 -1.405 1.126
H 2.104 1.730 0.097
H 0.565 2.135 -0.670
H -2.504 -1.985 -1.352
H -1.501 -3.443 -1.482
H -1.244 -2.056 -2.576
H 1.047 1.891 2.341
H -0.499 2.315 1.583

18
transition state, 3.7 kcal/mol above the reactant
C -0.216 -0.333 -0.723
C 0.655 0.223 0.215
O 1.146 -0.491 1.159
C 1.043 1.673 0.189
C -0.536 -1.691 -0.583
C -1.486 -2.381 -1.507
O -0.027 -2.376 0.369
C 0.604 2.344 1.479
Cl 1.076 4.064 1.478
H -0.633 0.260 -1.519
H 0.645 -1.574 0.930
H 2.129 1.740 0.103
H 0.596 2.172 -0.667
H -2.503 -2.062 -1.278
H -1.414 -3.456 -1.372
H -1.279 -2.116 -2.541
H 1.074 1.878 2.338
H -0.475 2.313 1.594

18
product, -0.8 kcal/mol relative to the reactant
C -0.216 -0.396 -0.710
C 0.209 0.335 0.458
O 0.217 -0.171 1.589
C 0.654 1.765 0.264
C -0.625 -1.691 -0.612
C -1.075 -2.511 -1.768
O -0.657 -2.340 0.543
C 1.038 2.424 1.569
Cl 1.576 4.101 1.268
H -0.211 0.087 -1.675
H -0.342 -1.698 1.229
H 1.496 1.776 -0.431
H -0.152 2.319 -0.222
H -2.088 -2.871 -1.586
H -0.431 -3.383 -1.870
H -1.053 -1.936 -2.688
H 1.857 1.906 2.054
H 0.200 2.474 2.255

Changing bonds at start, saddle and product (Å; atoms numbered as listed): O3–H11 0.99, 1.21, 1.67; O7–H11 1.64, 1.19, 0.99


O/C(=C\C(F)(F)F)CC(F)(F)F → F.O=C(C=C(F)F)CC(F)(F)F (loss of hydrogen fluoride)

16
reactant, positions in Å
C 0.285 -0.901 0.152
C -0.495 0.044 -0.382
O -1.525 -0.143 -1.237
C -0.374 1.516 -0.121
C 0.186 -2.360 -0.089
F 1.266 -2.843 -0.712
F -0.879 -2.705 -0.853
F 0.065 -3.041 1.054
C 0.748 1.970 0.773
F 0.661 1.459 2.006
F 1.951 1.643 0.290
F 0.718 3.300 0.893
H 1.078 -0.627 0.826
H -1.643 -1.084 -1.399
H -1.305 1.869 0.318
H -0.254 2.026 -1.076

16
transition state, 36.5 kcal/mol above the reactant
C 0.477 -0.888 0.181
C -0.506 0.009 -0.221
O -1.518 -0.377 -0.894
C -0.458 1.490 0.032
C 0.186 -2.247 0.104
F 1.130 -3.115 0.028
F -0.625 -2.391 -1.639
F -0.877 -2.765 0.631
C 0.774 2.031 0.706
F 0.963 1.508 1.921
F 1.882 1.793 -0.008
F 0.672 3.354 0.852
H 1.497 -0.602 0.370
H -1.211 -1.428 -1.356
H -1.318 1.744 0.653
H -0.581 2.007 -0.918

16
product, 13.2 kcal/mol relative to the reactant
C 0.895 -0.777 -0.330
C -0.327 0.023 -0.243
O -1.454 -0.438 -0.247
C -0.152 1.530 -0.170
C 0.906 -2.108 -0.253
F 2.002 -2.810 -0.320
F -2.838 -2.566 -1.117
F -0.122 -2.874 -0.089
C 0.525 1.995 1.097
F -0.057 1.477 2.181
F 1.818 1.645 1.135
F 0.471 3.323 1.199
H 1.851 -0.291 -0.428
H -2.342 -1.869 -0.753
H -1.139 1.980 -0.211
H 0.446 1.881 -1.011

Bond lengths, start to saddle to product (Å; atoms in order): O3–H14 0.96, 1.19, 1.76; C5–F7 1.36, 1.93, 3.87; F7–H14 1.87, 1.16, 0.93


C=CC(CC)OC → C/C=C/CC.C=O (loss of formaldehyde)

19
reactant, positions in Å
C 0.311 -1.515 1.586
C -0.466 -0.857 0.729
C -0.029 0.332 -0.073
C -0.152 0.091 -1.569
C 0.768 -1.011 -2.068
O -0.839 1.462 0.220
C -0.600 1.990 1.506
H -0.050 -2.373 2.135
H 1.337 -1.213 1.753
H -1.495 -1.167 0.571
H 1.017 0.563 0.173
H 0.071 1.034 -2.069
H -1.195 -0.147 -1.790
H 0.513 -1.974 -1.629
H 1.806 -0.798 -1.813
H 0.705 -1.106 -3.151
H 0.439 2.323 1.604
H -0.807 1.260 2.291
H -1.259 2.845 1.625

19
transition state, 47.9 kcal/mol above the reactant
C -0.044 -0.726 2.032
C -0.398 -0.888 0.687
C 0.253 -0.088 -0.237
C -0.117 -0.044 -1.683
C 0.730 -1.011 -2.508
O -0.469 1.617 0.326
C -0.465 1.815 1.607
H -0.619 -1.220 2.804
H 1.004 -0.585 2.272
H -1.379 -1.271 0.436
H 1.271 0.205 -0.006
H 0.022 0.976 -2.039
H -1.176 -0.281 -1.787
H 0.582 -2.038 -2.179
H 1.790 -0.778 -2.412
H 0.467 -0.949 -3.562
H 0.419 2.292 2.047
H -0.379 0.616 2.174
H -1.418 2.100 2.060

19
product, 6.2 kcal/mol relative to the reactant
C -0.059 -0.746 2.396
C -0.477 -0.674 0.962
C 0.333 -0.337 -0.044
C -0.067 -0.262 -1.483
C 0.780 -1.179 -2.360
O -0.649 3.027 -0.480
C -0.586 2.555 0.627
H -0.198 -1.752 2.795
H 0.989 -0.477 2.512
H -1.513 -0.913 0.736
H 1.371 -0.103 0.180
H 0.040 0.770 -1.829
H -1.123 -0.517 -1.579
H 0.658 -2.220 -2.064
H 1.838 -0.929 -2.269
H 0.504 -1.086 -3.408
H 0.369 2.462 1.165
H -0.656 -0.075 3.017
H -1.481 2.195 1.156

Changing bonds at start, saddle and product (Å; atoms numbered as listed): C3–O6 1.42, 1.94, 3.53; C7–H18 1.09, 1.33, 3.55; C1–H18 3.08, 1.39, 1.09